Calculated relative energies of isomers, kcal/mol (gas phase, electronic energies; best shapes found; ±0.6 kcal/mol)

| isomer | energy |
|---|---|
| N#C[C@@]1(F)O[C@@H](O)C[C@H]1Br | 0.0 |
| N#CC(=O)[C@H](Br)C[C@H](O)F | 1.5 |
| N=C1O[C@H]2C[C@@H](Br)[C@]1(F)O2 | 3.7 |
| N#C[C@](O)(F)[C@H](Br)CC=O | 6.5 |

| isomer | energy |
|---|---|
| CC1=CC=NNC=N1 | 0.0 |
| C/C(=N/C=N)C1C=N1 | 21.5 |
| CC1=C=CNNC=N1 | 41.1 |
| CC1=NC[NH2+]C12[C-]=N2 | 41.8 |
| CC1=NCNN2C=C12 | 66.3 |